Calculated barriers (gas phase, electronic energies; relative to separate molecules; closed-shell steps only; machine-learned potential)

Reactant: CS/C(=N\CS)C(C)P
Product: CS/C(=[NH+]\C[S-])C(C)P
Barrier: 32 ± 1 kcal/mol

Reactant: CS/C(=N\CS)C(C)P
Product: C.CC(P)C(=S)/N=C/S
Barrier: 68 ± 1 kcal/mol


Reactant: CC(O)(Br)C(O)O
Product: Br.CC(=O)C(O)O
Barrier: 39 ± 1 kcal/mol

Reactant: CC(O)(Br)C(O)O
Product: CC(O)(Br)C=O.O
Barrier: 47 ± 1 kcal/mol

Reactant: CC(O)(Br)C(O)O
Product: CC(O)(O)C(O)Br
Barrier: 53 ± 1 kcal/mol

Reactant: CC(O)(Br)C(O)O
Product: C.O=C(Br)C(O)O
Barrier: 92 ± 1 kcal/mol


Reactant: C[C@@H]1CO[C@H](Br)C(=O)C1
Product: CC(CBr)CC(=O)C=O
Barrier: 67 ± 1 kcal/mol

Reactant: C[C@@H]1CO[C@H](Br)C(=O)C1
Product: C=CCOC(Br)C(=C)O
Barrier: 70 ± 1 kcal/mol

Reactant: C[C@@H]1CO[C@H](Br)C(=O)C1
Product: CC1COC(Br)=C(O)C1
Barrier: 72 ± 1 kcal/mol

Reactant: C[C@@H]1CO[C@H](Br)C(=O)C1
Product: C[C@H]1C=C(O)[C@@H](Br)OC1
Barrier: 73 ± 1 kcal/mol

Reactant: C[C@@H]1CO[C@H](Br)C(=O)C1
Product: CC(C=O)C/C(O)=C/Br
Barrier: 79 ± 1 kcal/mol

Reactant: C[C@@H]1CO[C@H](Br)C(=O)C1
Product: C=C(C)CC(=O)C(O)Br
Barrier: 80 ± 1 kcal/mol


Reactant: C/C=C(/C)CC(C)=O
Product: C=C(C)C(C)C(C)=O
Barrier: 62 ± 1 kcal/mol

Reactant: C/C=C(/C)CC(C)=O
Product: C=CC(=C)C.CC=O
Barrier: 66 ± 1 kcal/mol

Reactant: C/C=C(/C)CC(C)=O
Product: C=C(O)C/C(C)=C\C
Barrier: 69 ± 1 kcal/mol

Reactant: C/C=C(/C)CC(C)=O
Product: CC1=C[C@@H](C)O[C@@H]1C
Barrier: 78 ± 1 kcal/mol

Reactant: C/C=C(/C)CC(C)=O
Product: CC1=C[C@@H](C)O[C@H]1C
Barrier: 79 ± 1 kcal/mol

Reactant: C/C=C(/C)CC(C)=O
Product: C=C1C[C@@H](C)O[C@H]1C
Barrier: 81 ± 2 kcal/mol


Reactant: C#CCCCl.CSCC(=O)S
Product: C=C(CCCl)OC(=S)CSC
Barrier: 31 ± 1 kcal/mol

Reactant: C#CCCCl.CSCC(=O)S
Product: CSCC(=S)O/C=C/CCCl
Barrier: 33 ± 1 kcal/mol

Reactant: C#CCCCl.CSCC(=O)S
Product: C=C(CCCl)SC(=O)CSC
Barrier: 57 ± 1 kcal/mol


Reactant: C=NC(=O)C(C)(C=O)CC
Product: C=N/C(O)=C(\C)CC.[C-]#[O+]
Barrier: 45 ± 1 kcal/mol

Reactant: C=NC(=O)C(C)(C=O)CC
Product: C=NC=O.CCC(C)=C=O
Barrier: 72 ± 1 kcal/mol

Reactant: C=NC(=O)C(C)(C=O)CC
Product: [C-]#[N+]C(=O)C(C)(CC)CO
Barrier: 72 ± 1 kcal/mol


Reactant: CN1C2=CNC1(C)CC2
Product: CC1=[N+](C)[C-](C=N)CC1
Barrier: 8 ± 1 kcal/mol

Reactant: CN1C2=CNC1(C)CC2
Product: C/N=C1\[CH-][NH+]=C(C)CC1
Barrier: 42 ± 2 kcal/mol

Reactant: CN1C2=CNC1(C)CC2
Product: C[C@@H]1N[C@@]2(C)CCC1=N2
Barrier: 81 ± 2 kcal/mol


Reactant: C=CCC/C(N=C)=N\N
Product: NN1C2=NCCC1CC2
Barrier: 42 ± 1 kcal/mol

Reactant: C=CCC/C(N=C)=N\N
Product: C=NC1=NNCCCC1
Barrier: 60 ± 1 kcal/mol


Reactant: CC(=O)ON(CN)CCS
Product: CC(=O)O.NC/N=C/CS
Barrier: 41 ± 1 kcal/mol

Reactant: CC(=O)ON(CN)CCS
Product: CC(=O)O.N/C=N/CCS
Barrier: 44 ± 1 kcal/mol

Reactant: CC(=O)ON(CN)CCS
Product: CC(=O)O.NC/N=C\CS
Barrier: 47 ± 1 kcal/mol

Reactant: CC(=O)ON(CN)CCS
Product: CC(=O)NCN(O)CCS
Barrier: 56 ± 1 kcal/mol

Reactant: CC(=O)ON(CN)CCS
Product: CC(=O)O.N/C=N\CCS
Barrier: 59 ± 1 kcal/mol

Reactant: CC(=O)ON(CN)CCS
Product: C=N.CC(=O)ONCCS
Barrier: 65 ± 1 kcal/mol

Reactant: CC(=O)ON(CN)CCS
Product: C=S.CC(=O)ON(C)CN
Barrier: 86 ± 1 kcal/mol


Reactant: COC1(C=O)CN=C(C)C1
Product: C=O.CC1=NC/C(=C\O)C1
Barrier: 58 ± 1 kcal/mol

Reactant: COC1(C=O)CN=C(C)C1
Product: CO[C@@]12C=N[C@@](C)(C1)OC2
Barrier: 65 ± 1 kcal/mol

Reactant: COC1(C=O)CN=C(C)C1
Product: CO[C@@]12C=C(C)N(C1)[C@@H]2O
Barrier: 72 ± 1 kcal/mol

Reactant: COC1(C=O)CN=C(C)C1
Product: C=C1CC(C=O)(OC)CN1
Barrier: 74 ± 1 kcal/mol

Reactant: COC1(C=O)CN=C(C)C1
Product: CO[C@@]12C=N[C@@](C)(C1)[C@@H]2O
Barrier: 77 ± 1 kcal/mol


Reactant: CNC(OC)ON
Product: C/N=C\OC.NO
Barrier: 49 ± 1 kcal/mol

Reactant: CNC(OC)ON
Product: C/N=C/ON.CO
Barrier: 55 ± 1 kcal/mol

Reactant: CNC(OC)ON
Product: CNC.NOC=O
Barrier: 70 ± 1 kcal/mol


Reactant: O=C=C=C=C(F)CC=S
Product: O=C1C#C[C@@]2(F)C[C@H]2S1
Barrier: 13 ± 1 kcal/mol

Reactant: O=C=C=C=C(F)CC=S
Product: O=CC#C/C(F)=C/C=S
Barrier: 50 ± 1 kcal/mol

Reactant: O=C=C=C=C(F)CC=S
Product: O=CC#CC1(F)CC1=S
Barrier: 66 ± 1 kcal/mol